Calculated reactions, lowest barriers found (gas phase, no zero-point energy; products apart; closed-shell steps only)

{"reactant": "C[C@@H](Cl)O[C@H](C)N(C)C", "reactions_kj_mol": [{"product": "C=COC(C)Cl.CNC", "reaction_energy": 109, "barrier": 284, "error": 3, "type": "loss of dimethylamine"}, {"product": "CC(Cl)OCCN(C)C", "reaction_energy": 31, "barrier": 519, "error": 3}]}
{"reactant": "CC/C(=C/Br)N=O", "reactions_kj_mol": [{"product": "CCC1=NOC1Br", "reaction_energy": -22, "barrier": 172, "error": 9, "type": "ring closure (ring of 4)"}]}
{"reactant": "C[C@@H]1CO[C@H](F)C1", "reactions_kj_mol": [{"product": "CC1C=COC1.F", "reaction_energy": 82, "barrier": 220, "error": 2, "type": "loss of hydrogen fluoride"}, {"product": "C=C(C)CC(O)F", "reaction_energy": 32, "barrier": 353, "error": 2}, {"product": "CC(C)CC(=O)F", "reaction_energy": -58, "barrier": 368, "error": 9}, {"product": "CC(/C=C/F)CO", "reaction_energy": 85, "barrier": 380, "error": 2}, {"product": "CC(/C=C\\F)CO", "reaction_energy": 83, "barrier": 380, "error": 2}, {"product": "C=CCC.O=CF", "reaction_energy": 80, "barrier": 389, "error": 2}, {"product": "CC(C=O)CCF", "reaction_energy": 33, "barrier": 391, "error": 2}, {"product": "C=CCO.C=CF", "reaction_energy": 194, "barrier": 470, "error": 2}, {"product": "C=COCC(C)F", "reaction_energy": 94, "barrier": 475, "error": 2}]}
{"reactant": "C/N=N\\CC1=C(C)CC1", "reactions_kj_mol": [{"product": "C=C(C)C(=C)C/N=N\\C", "reaction_energy": -30, "barrier": 158, "error": 3, "type": "ring opening"}, {"product": "CN1N=C[C@@H]2CC[C@@]21C", "reaction_energy": -126, "barrier": 294, "error": 3}]}
{"reactant": "CCC(=O)C(=N)COO", "reactions_kj_mol": [{"product": "CCC1(O)OOCC1=N", "reaction_energy": -19, "barrier": 169, "error": 3}, {"product": "CCC(=O)/C(N)=C\\OO", "reaction_energy": 4, "barrier": 268, "error": 3, "type": "[1,3] hydrogen shift"}, {"product": "CC.N=C1COOC1=O", "reaction_energy": 29, "barrier": 309, "error": 3, "type": "loss of ethane"}, {"product": "CC=C=O.N=CCOO", "reaction_energy": 126, "barrier": 340, "error": 3}]}
{"reactant": "C[C@@H](NN)O[C@@H]1CN[C@H](N)S1", "reactions_kj_mol": [{"product": "C[C@@H](NN)O[C@@H](S)CNC=N", "reaction_energy": 27, "barrier": 168, "error": 3}, {"product": "C/C=N\\N.N[C@H]1NC[C@@H](O)S1", "reaction_energy": 25, "barrier": 207, "error": 3}, {"product": "C=N[C@H](N)SCO[C@@H](C)NN", "reaction_energy": 75, "barrier": 408, "error": 3}]}
{"reactant": "CC/C(B[SiH3])=C1/C=NC1", "reactions_kj_mol": [{"product": "CC[C@@H]1B([SiH3])[C@]12C=NC2", "reaction_energy": 57, "barrier": 159, "error": 3}]}
{"reactant": "CC#CC(CC)NCC", "reactions_kj_mol": [{"product": "C=C=[C-]C(CC)[NH2+]CC", "reaction_energy": 223, "barrier": 252, "error": 3, "type": "[1,5] hydrogen shift"}, {"product": "C#CC.CC/C=N/CC", "reaction_energy": 77, "barrier": 304, "error": 3}, {"product": "C.C=NC(C#CC)CC", "reaction_energy": 72, "barrier": 370, "error": 9, "type": "loss of methane"}, {"product": "C/C=C1\\C(CC)N1CC", "reaction_energy": 20, "barrier": 374, "error": 3}]}